Calculated reaction path (electronic energies, gas phase; machine-learned potential, ±6 kJ/mol)

CNC1OCOC(OCl)=C1C → C=C1C(=O)OCOC1NC.Cl (loss of hydrogen chloride)

21
reactant, positions in Å
C -1.58 -1.64 -0.75
N -0.13 -1.79 -0.73
C 0.56 -0.87 0.11
O 0.14 -1.03 1.48
C 0.47 0.08 2.24
O -0.28 1.22 1.85
C -0.11 1.45 0.53
O -0.53 2.68 0.14
Cl 0.41 3.93 0.88
C 0.35 0.55 -0.35
C 0.66 0.88 -1.77
H -1.83 -0.67 -1.17
H -2.03 -1.71 0.24
H -2.00 -2.41 -1.39
H 0.14 -2.73 -0.48
H 1.63 -1.11 0.05
H 1.54 0.32 2.14
H 0.21 -0.13 3.27
H -0.06 0.42 -2.45
H 0.66 1.96 -1.93
H 1.64 0.49 -2.04

21
transition state, 42 kJ/mol above the reactant
C -1.30 -1.99 -0.81
N 0.14 -1.82 -0.67
C 0.54 -0.78 0.21
O 0.03 -0.99 1.53
C 0.29 0.11 2.34
O -0.47 1.26 1.95
C -0.40 1.56 0.63
O -0.74 2.66 0.23
Cl 1.41 3.92 -0.68
C 0.11 0.56 -0.28
C 0.38 1.03 -1.63
H -1.73 -1.08 -1.23
H -1.81 -2.19 0.14
H -1.49 -2.81 -1.50
H 0.58 -2.69 -0.39
H 1.64 -0.80 0.27
H 1.35 0.38 2.30
H -0.02 -0.12 3.35
H -0.51 1.44 -2.11
H 1.02 1.96 -1.52
H 0.86 0.29 -2.25

21
product, -210 kJ/mol relative to the reactant
C -1.47 -1.96 -0.80
N -0.02 -1.97 -0.68
C 0.53 -1.01 0.21
O -0.06 -1.11 1.52
C 0.48 -0.17 2.36
O 0.08 1.16 2.02
C 0.07 1.50 0.72
O -0.17 2.64 0.42
Cl 0.51 4.59 -1.94
C 0.34 0.42 -0.28
C 0.42 0.74 -1.57
H -1.80 -1.00 -1.18
H -1.98 -2.16 0.15
H -1.76 -2.72 -1.52
H 0.32 -2.88 -0.43
H 1.60 -1.22 0.32
H 1.58 -0.20 2.34
H 0.11 -0.34 3.36
H 0.31 1.76 -1.90
H 0.17 3.86 -0.93
H 0.60 -0.03 -2.31

Changing bonds at start, saddle and product (Å; atoms numbered as listed): O8–Cl9 1.73, 2.65, 3.14; C11–H20 1.09, 1.12, 3.20; Cl9–H20 3.45, 2.17, 1.29